Lowest calculated barriers found (gas phase, no zero-point energy; products apart; closed-shell steps only; machine-learned potential)

reactant: C=CC(O)S/C=C\C(C)C
product: C=CC=O.CC(C)CC=S
reaction energy: 11.1 ± 0.7 kcal/mol
barrier: 33.2 ± 0.7 kcal/mol

reactant: C=CC(O)S/C=C\C(C)C
product: C=C=CO.CC(C)CC=S
reaction energy: 35.8 ± 0.7 kcal/mol
barrier: 67.1 ± 0.7 kcal/mol

reactant: C=CC(O)S/C=C\C(C)C
product: CC(C)/C=C\SC(C)C=O
reaction energy: -9.3 ± 0.7 kcal/mol
barrier: 68.9 ± 0.7 kcal/mol

reactant: C=CC(O)S/C=C\C(C)C
product: C=CC(C)C.C=CC(O)=S
reaction energy: 5.1 ± 0.7 kcal/mol
barrier: 76.5 ± 2.1 kcal/mol

reactant: C=CC(O)S/C=C\C(C)C
product: C=C=CS/C=C\C(C)C.O
reaction energy: 25.3 ± 0.7 kcal/mol
barrier: 81.2 ± 0.7 kcal/mol

reactant: C=CC(O)S/C=C\C(C)C
product: C=C.CC(C)/C=C\SC=O
reaction energy: 9.1 ± 0.7 kcal/mol
barrier: 84.5 ± 0.7 kcal/mol

reactant: C=CC(O)S/C=C\C(C)C
product: CC(C)[C@H]1C[C@@H]2[C@H]1S[C@H]2O
reaction energy: -2.5 ± 0.7 kcal/mol
barrier: 94.0 ± 0.7 kcal/mol

---

reactant: C=CSC(C=C)CO
product: OC/C=C\CCC=S
reaction energy: -0.2 ± 0.6 kcal/mol
barrier: 30.0 ± 0.6 kcal/mol

reactant: C=CSC(C=C)CO
product: OC/C=C/CCC=S
reaction energy: -0.7 ± 0.6 kcal/mol
barrier: 32.5 ± 0.6 kcal/mol

reactant: C=CSC(C=C)CO
product: C=C/C=C/O.CC=S
reaction energy: 14.2 ± 0.6 kcal/mol
barrier: 47.0 ± 0.6 kcal/mol

reactant: C=CSC(C=C)CO
product: C/C=C/CO.C=C=S
reaction energy: 21.6 ± 0.6 kcal/mol
barrier: 47.2 ± 0.6 kcal/mol

reactant: C=CSC(C=C)CO
product: C/C=C\CO.C=C=S
reaction energy: 23.2 ± 0.6 kcal/mol
barrier: 49.7 ± 0.6 kcal/mol

reactant: C=CSC(C=C)CO
product: C=C[C@H]1CO[C@@H](C)S1
reaction energy: -14.1 ± 0.6 kcal/mol
barrier: 57.2 ± 0.6 kcal/mol

---

reactant: C=CC(Oc1ccccc1)S/C=C/OC
product: C=CC(=O)S/C=C/OC.c1ccccc1
reaction energy: -5.1 ± 1.1 kcal/mol
barrier: 93.6 ± 1.1 kcal/mol

---

reactant: CSCC(=O)Oc1ccccc1
product: C=C(O)Oc1ccccc1.C=S
reaction energy: 49.8 ± 0.8 kcal/mol
barrier: 57.2 ± 0.8 kcal/mol

reactant: CSCC(=O)Oc1ccccc1
product: CSCC(=O)O.c1ccccc#1
reaction energy: 75.0 ± 0.8 kcal/mol
barrier: 76.3 ± 0.8 kcal/mol

reactant: CSCC(=O)Oc1ccccc1
product: C=[S+][CH2-].O=C=O.c1ccccc1
reaction energy: 41.3 ± 0.8 kcal/mol
barrier: 87.7 ± 0.9 kcal/mol

---

reactant: O=C(CCl)Oc1ccccc1
product: O=C1C=CC=CC1.O=C=CCl
reaction energy: 57.7 ± 0.8 kcal/mol
barrier: 70.6 ± 0.8 kcal/mol

reactant: O=C(CCl)Oc1ccccc1
product: O=C=CCl.Oc1ccccc1
reaction energy: 38.9 ± 0.8 kcal/mol
barrier: 72.6 ± 0.8 kcal/mol

reactant: O=C(CCl)Oc1ccccc1
product: O=C(O)CCl.c1ccccc#1
reaction energy: 74.7 ± 0.8 kcal/mol
barrier: 75.8 ± 0.8 kcal/mol

reactant: O=C(CCl)Oc1ccccc1
product: O=C(CCl)OC1=C=CC=CC1
reaction energy: 74.2 ± 0.8 kcal/mol
barrier: 105.9 ± 0.9 kcal/mol

---

reactant: O=C(CC1CC1)Oc1ccccc1
product: C=C(C)CC(=O)Oc1ccccc1
reaction energy: -8.4 ± 0.5 kcal/mol
barrier: 71.4 ± 2.1 kcal/mol